[R]c1ccc[nH]1 with hydrogen bromide (addition): calculated barriers against R (gas phase, no zero-point energy; relative to separate molecules; lowest routes found; from a machine-learned potential, ±0.6 kcal/mol)

R = 4-chlorophenyl: Br.Clc1ccc(-c2ccc[nH]2)cc1 → Clc1ccc([C@@H]2NC=C[C@H]2Br)cc1

R,barrier relative to R = H / kcal/mol,reaction energy / kcal/mol
dimethylphosphino,-0.9,5.7
isopropyl,-0.6,2.8
H,0.0,3.2
propargyl,0.5,1.8
amino,1.3,1.2
aminomethyl,2.4,2.5
4-fluorophenyl,4.4,6.4
4-chlorophenyl,4.7,6.4
methylsulfonyl,6.9,3.4
(R = H: 21.0 kcal/mol)